Isomers, calculated energies in kcal/mol (gas phase, no zero-point energy; best shapes found; ±0.6 kcal/mol)

| isomer | energy |
|---|---|
| N=C1CC=NC1(Cl)N=O | 0.0 |
| N=C=C/C=N\C(Cl)=N/O | 1.9 |
| C/C=N\C(Cl)(C#N)N=O | 9.4 |

| isomer | energy |
|---|---|
| C=C([SiH2]F)C(O)(Br)CO | 0.0 |
| COC(C)([SiH2]F)C(=O)Br | 1.6 |
| C[C@@]1([SiH2]F)OC[C@@]1(O)Br | 15.1 |

| isomer | energy |
|---|---|
| C=C=C[Si@@H](N)[C@H](C)CC | 0.0 |
| C=C=C[SiH2]C(C)(N)CC | 29.6 |
| C=C1[CH-][SiH2]C(C)(CC)[NH2+]1 | 46.6 |

| isomer | energy |
|---|---|
| C=C1/C(=C(/O)Cl)N1C | 0.0 |
| C/C(C#CCl)=[N+](/C)[O-] | 11.5 |
| C=C(C#CCl)N(C)O | 21.1 |

| isomer | energy |
|---|---|
| O=C=C=C1C=COC(O)C1 | 0.0 |
| O=CCC(=C=CO)C#CO | 49.0 |
| OC#CC1=C=COC(O)C1 | 62.9 |

| isomer | energy |
|---|---|
| C=C/C(=C\C)C(=O)N=C=NC | 0.0 |
| C=C/C(=C/C)C(=O)N=C=NC | 2.5 |
| CN=C=NC(=O)C1=CCC1C | 7.4 |